Lowest calculated barriers found (gas phase, no zero-point energy; relative to separate molecules; products apart, ions in contact; closed-shell steps only; from a machine-learned potential)

product, barrier, reaction energy (kJ/mol)

NC=C=N[C@]1(O)O[C@H](F)O1
N#CCN.O=C1OC(F)O1	106 ± 3	-118 ± 3
NC=C=NC(=O)O.O=CF	109 ± 3	-59 ± 3  (retro-[2+2] cycloaddition)

* * *

C/C=C(\O)N=O.CCC(Cl)C#N
CC[C@@H](Cl)C(=N)[C@H](C)C(=O)N=O	130 ± 9	-24 ± 9  (addition)
CC[C@@H](Cl)/C=N/[C@@H](C)C(=O)N=O	199 ± 9	5 ± 9  (addition)

* * *

C=CO.COCc1ccc(N)cc1
COC[C@]12C=C[C@](N)(C=C1)[C@@H](O)C2	154 ± 4	17 ± 4  ([4+2] cycloaddition)
COCC1=C[C@@H]([C@@H](C)O)C(=N)C=C1	172 ± 4	13 ± 4  (addition)
COCC1=CC=C(N)CC1CC=O	181 ± 4	-9 ± 4  (addition)
C=CO[C@@H]1C=C(N)C=C[C@H]1COC	239 ± 4	74 ± 4  (addition)

* * *

C=CCC[NH2+]COC
C=[NH+]CCC(C)OC	151 ± 2	-35 ± 2
C=CCC[NH+]=C.CO	157 ± 2	49 ± 2  (loss of methanol)
COC[NH2+]C1CCC1	356 ± 9	13 ± 2
CCC1CC[NH2+]CO1	368 ± 2	-97 ± 2
C#C.CC[NH2+]COC	553 ± 3	158 ± 2  (loss of acetylene)

* * *

C=CCCOC.CS
COCCC(C)SC	196 ± 2	-101 ± 2  (addition)
C=CCCSC.CO	290 ± 2	-27 ± 2
COCCC(C)CS	364 ± 2	-102 ± 2  (addition)
COCCCCCS	380 ± 2	-102 ± 2  (addition)

* * *

C=C1SC(=O)C12C=N2
C=C1SC(=O)C1C#N	169 ± 9	-145 ± 2
[C-]#[N+]C1C(=C)SC1=O	177 ± 2	-50 ± 2
C#N.C=C1SC1=C=O	224 ± 2	104 ± 2  (loss of hydrogen cyanide)
C#CSC(=O)C1=NC1	307 ± 2	134 ± 2

* * *

CBC.COCc1ccncc1
COCC1=CCN=CC1B(C)C	140 ± 4	-7 ± 4  (addition)
CB[C@@H]1C(COC)=CC=N[C@@H]1C	185 ± 4	34 ± 4
COCC1C=C[N+]2(C=C1)C[BH-]2C	305 ± 4	53 ± 4

* * *

NCOCc1ccc(C(F)(F)F)cc1
C=O.NCc1ccc(C(F)(F)F)cc1	297 ± 4	65 ± 4  (loss of formaldehyde)

* * *

CC1=C(F)CCC1(C)CN
C=N.CC1=C(C)C(F)CC1	236 ± 3	88 ± 3
C.CC1=C(CN)CC=C1F	330 ± 3	78 ± 3  (loss of methane)
C=N.CC1=C(F)CCC1C	427 ± 3	102 ± 3

* * *

CCN(S)C(Cl)C(=O)F
CC[N+](=S)/C=C(/[O-])F.Cl	88 ± 3	64 ± 3  (loss of hydrogen chloride)
CCN(S)/C(Cl)=C(\O)F	338 ± 3	85 ± 3  ([1,3] hydrogen shift)
O[C@@]1(F)CCN(S)[C@H]1Cl	357 ± 3	-21 ± 3

* * *

CN/C(=N/C(C)F)OC
C=C/N=C(/NC)OC.F	193 ± 3	69 ± 3  (loss of hydrogen fluoride)
C/N=C(/NC(C)F)OC	204 ± 3	3 ± 3  ([1,3] hydrogen shift)
CN=C=NC(C)F.CO	225 ± 3	95 ± 3  (loss of methanol)
CC(F)/N=C(\[O-])[NH+](C)C	271 ± 3	6 ± 3  ([1,3] shift of a group)
C.CNC(=O)/N=C(\C)F	277 ± 3	-70 ± 3  (loss of methane)
C.CNC(=O)/N=C(/C)F	278 ± 3	-64 ± 3  (loss of methane)
C=CNC(F)(NC)OC	311 ± 3	25 ± 3
C/C=N/C(=O)NC.CF	318 ± 3	-10 ± 3  (loss of fluoromethane)
C=O.CN/C=N/C(C)F	371 ± 3	65 ± 3  (loss of formaldehyde)

* * *

CSC1=NC(C)(N)CC1
CSC1=CCC(C)=N1.N	213 ± 3	89 ± 3  (loss of ammonia)
CSC(=N)CCC(C)=N	263 ± 3	57 ± 3
CN1C(=S)CCC1(C)N	273 ± 3	-25 ± 3  ([1,3] shift of a group)
CSC1=NC(C)=CC1.N	299 ± 3	69 ± 3  (loss of ammonia)
C.CSC1=CCC(N)=N1	303 ± 3	76 ± 3  (loss of methane)
C=C1CCC(SC)=N1.N	319 ± 3	76 ± 3  (loss of ammonia)
CC/C(=N\C(C)=N)SC	390 ± 3	50 ± 3